Calculated reaction energies (gas phase, electronic energies; from a machine-learned potential, ±0.7 kcal/mol)

reaction, reaction energy (kcal/mol)
C=C=C1O[C@H](O)C[C@@H](O)S1 >> C=CC(=S)OC(O)CC=O  -23
C=C=C1O[C@H](O)C[C@@H](O)S1 >> C=CC(=O)SC(O)CC=O  -28
C=C=C1O[C@H](O)C[C@@H](O)S1 >> C=C=C(O)SC(O)CC=O  7
C=C=C1O[C@H](O)C[C@@H](O)S1 >> C=CC(=O)SC(O)/C=C/O  -20
C=C=C1O[C@H](O)C[C@@H](O)S1 >> C=C=C(S)OC(O)CC=O  10
C=C=C1O[C@H](O)C[C@@H](O)S1 >> C=C=C(S)OC(O)/C=C/O  19